Calculated barriers (gas phase, no zero-point energy; relative to separate molecules; closed-shell steps only; from a machine-learned potential)

C/C(O)=C1/C=CC=[O+]1

| product | barrier (kcal/mol) |
|---|---|
| CC(=O)C1=[O+]C=CC1 | 51.6 ± 0.3 |
| C=C(O)C1C=CC=[O+]1 | 71.5 ± 0.4 |

C/C(=C/F)ON.CPC1(C)CC1

| product | barrier (kcal/mol) |
|---|---|
| C[C@H](ON)[C@@H](F)P(C)C1(C)CC1 | 76.5 ± 0.9 |

CC(C)(Br)CN

| product | barrier (kcal/mol) |
|---|---|
| CC1(C)C[NH2+]1.[Br-] | 42.3 ± 0.4 |
| Br.C=C(C)CN | 44.9 ± 0.4 |
| Br.CC(C)=CN | 47.5 ± 0.4 |
| CC(CN)CBr | 64.8 ± 0.4 |
| C=N.CC(C)Br | 105.2 ± 0.4 |

CC1=C(C)C(C)N=C1

| product | barrier (kcal/mol) |
|---|---|
| Cc1c[nH]c(C)c1C | 35.4 ± 0.6 |
| CC1=CN=CC1(C)C | 44.3 ± 0.6 |
| Cc1cn(C)cc1C | 55.6 ± 0.6 |

CCC1(Cl)CNCB1C(N)N

| product | barrier (kcal/mol) |
|---|---|
| CCC1(Cl)CNC[BH-]1NC=[NH2+] | 47.7 ± 0.8 |
| CCC1(Cl)CNCB1C=N.N | 58.8 ± 0.8 |
| C=NCB(C(N)N)C(Cl)CC | 108.9 ± 0.8 |

NCC(N)(CC=O)NN

| product | barrier (kcal/mol) |
|---|---|
| NC[C@]1(N)C[C@H](O)N1N | 46.0 ± 0.6 |
| NCC([NH3+])(CC=O)[N-]N | 51.1 ± 0.6 |
| N.NC/C(CC=O)=N/N | 52.1 ± 0.6 |
| N=C(CN)CC=O.NN | 53.1 ± 0.6 |
| NN[C@]1(N)CN[C@@H](O)C1 | 53.8 ± 0.7 |